Computed reactions, easiest found (electronic energies, gas phase; ±0.7 kcal/mol)

Start: CN[C@@]12CC=C1C[C@H]2CCl

| product | barrier (kcal/mol) | reaction energy (kcal/mol) |
|---|---|---|
| C=CC1=C(NC)C(CCl)C1 | 27.8 | -42.4 |